Computed reactant, transition state and product (gas phase, electronic energies; machine-learned potential, ±0.8 kcal/mol)

CC(=S)/C=C/C(O)ON → CC(=S)/C=C/C=O.NO

Start (Å)
C 2.12 1.46 -1.16
C 1.18 0.51 -1.83
S 1.41 0.01 -3.37
C 0.02 0.03 -1.08
C -0.26 0.39 0.18
C -1.43 -0.16 0.93
O -2.06 0.89 1.58
O -0.99 -1.05 1.95
N -0.64 -2.30 1.33
H 2.56 0.99 -0.28
H 1.59 2.35 -0.82
H 2.91 1.75 -1.84
H -0.62 -0.68 -1.59
H 0.35 1.09 0.74
H -2.09 -0.72 0.27
H -2.79 0.53 2.08
H 0.37 -2.35 1.40
H -1.00 -2.99 1.98

Saddle point (Å), 45 kcal/mol above the start
C 2.10 1.79 -1.27
C 1.27 0.75 -1.97
S 1.58 0.28 -3.50
C 0.15 0.15 -1.25
C -0.19 0.48 0.01
C -1.36 -0.14 0.67
O -2.01 0.53 1.57
O -0.75 -1.20 1.92
N -1.10 -2.58 1.78
H 2.54 1.37 -0.37
H 1.47 2.63 -0.97
H 2.88 2.15 -1.93
H -0.42 -0.59 -1.79
H 0.33 1.22 0.59
H -1.87 -0.90 0.06
H -1.56 -0.43 2.30
H -0.41 -3.07 2.33
H -1.99 -2.69 2.27

Product (Å), +4 kcal/mol from the start
C 1.95 1.49 -1.48
C 1.00 0.51 -2.09
S 1.25 -0.14 -3.56
C -0.19 0.14 -1.33
C -0.49 0.59 -0.10
C -1.72 0.15 0.57
O -2.08 0.58 1.65
O -0.61 -1.30 3.20
N -0.47 -2.01 1.96
H 2.34 1.10 -0.54
H 1.44 2.43 -1.26
H 2.78 1.69 -2.15
H -0.86 -0.57 -1.82
H 0.13 1.29 0.44
H -2.33 -0.58 0.02
H -1.15 -0.54 2.95
H 0.53 -2.17 1.89
H -0.89 -2.91 2.14

Changing bonds at start, saddle and product (Å; atoms numbered as listed): C6–O8 1.43, 1.75, 3.20; O7–H16 0.96, 1.29, 1.95; O8–H16 2.41, 1.18, 0.97


N#CC/C=C/OCc1ccc(C#N)cc1 → C=CCC#N.N#Cc1ccc(C=O)cc1

Start (Å)
C 0.46 -0.51 -2.96
C 1.32 -0.25 -1.98
O 1.04 0.01 -0.68
C -0.35 0.01 -0.34
C 0.95 -0.77 -4.36
C 0.58 -2.11 -4.83
N 0.27 -3.17 -5.19
C -0.45 0.32 1.13
C -0.36 -0.71 2.06
C -0.42 -0.44 3.42
C -0.58 0.88 3.85
C -0.64 1.17 5.25
N -0.68 1.41 6.38
C -0.67 1.92 2.92
C -0.60 1.63 1.56
H -0.61 -0.54 -2.80
H 2.39 -0.23 -2.15
H -0.77 -0.96 -0.57
H -0.87 0.77 -0.93
H 2.03 -0.69 -4.40
H 0.54 -0.05 -5.06
H -0.24 -1.73 1.72
H -0.36 -1.23 4.15
H -0.79 2.93 3.26
H -0.67 2.43 0.84

Saddle point (Å), 107 kcal/mol above the start
C 0.11 -0.49 -3.78
C 1.08 -0.13 -2.97
O 1.50 -0.59 -0.01
C 0.24 -0.05 0.18
C 0.27 -0.60 -5.28
C -0.05 -1.95 -5.75
N -0.32 -3.02 -6.09
C -0.02 0.24 1.64
C -0.01 -0.78 2.59
C -0.23 -0.50 3.92
C -0.48 0.82 4.32
C -0.71 1.12 5.70
N -0.90 1.36 6.82
C -0.49 1.85 3.38
C -0.26 1.55 2.04
H -0.88 -0.72 -3.39
H 2.12 0.13 -3.02
H -0.45 -0.84 -0.16
H 0.07 0.83 -0.44
H 1.29 -0.36 -5.57
H -0.39 0.10 -5.78
H 0.19 -1.80 2.27
H -0.23 -1.29 4.66
H -0.67 2.86 3.70
H -0.26 2.34 1.31

Product (Å), +3 kcal/mol from the start
C -1.64 -1.81 -1.71
C -0.90 -1.61 -0.62
O 1.90 0.06 -1.56
C 1.49 1.10 -1.09
C -1.04 -2.07 -3.07
C -1.59 -3.28 -3.68
N -2.05 -4.23 -4.16
C 1.16 1.27 0.34
C 1.40 0.25 1.26
C 1.06 0.42 2.59
C 0.47 1.62 3.01
C 0.11 1.79 4.38
N -0.19 1.92 5.49
C 0.23 2.65 2.10
C 0.58 2.47 0.77
H -2.72 -1.78 -1.66
H 0.17 -1.64 -0.67
H -1.37 -1.42 0.33
H 1.34 1.99 -1.72
H 0.04 -2.16 -2.99
H -1.25 -1.24 -3.75
H 1.86 -0.67 0.91
H 1.24 -0.37 3.31
H -0.21 3.57 2.44
H 0.41 3.26 0.05

Bond lengths, start to saddle to product (Å; atoms in order): C2–O3 1.35, 3.03, 3.40; C4–H18 1.09, 1.10, 4.07; C2–H18 2.62, 3.27, 1.08